Isomers by computed energy, eV (gas phase, no zero-point energy; best shapes found; ±0.02 eV)

| isomer | energy |
|---|---|
| CC1=CCOC1(C)N=O | 0.00 |
| C=CC(C)(N=O)C(C)=O | 0.18 |
| C[C@@]12C=CO[C@]1(C)N2O | 0.25 |

| isomer | energy |
|---|---|
| C=N/C(C)=C/C(=O)Br | 0.00 |
| C=N/C(C)=C\C(=O)Br | 0.03 |
| CC1=NCC1C(=O)Br | 0.16 |
| C=C1NCC1C(=O)Br | 0.43 |
| CC1=NC/C1=C(/O)Br | 0.95 |